Isomers by computed energy, kcal/mol (gas phase, no zero-point energy; best shapes found; ±0.6 kcal/mol)

CS(=O)/C=C\C=C/Oc1ccccc1 < CS(=O)C=C=CCOc1ccccc1 < [CH2-][S+]1C=CC(COc2ccccc2)O1 < C[S+](O)C#C[CH-]COc1ccccc1
0, 16, 18, 45

C=C/C=C\C#CC < C=C=C=C/C=C/C < CC#CC=C=CC < C=CC1=CC/1=C\C
0, 11, 16, 27

C[C@H]1SC(=N)O[C@H]1F < N=C1C[C@@H](S)[C@H](F)O1 < C[C@@H](S)[C@H](F)OC#N < C[C@H]1SN[C]O[C@H]1F
0, 2, 23, 48

CCCC/C(NCS)=C(/O)Cl < CCCC/C(=[NH+]\C[S-])C(O)Cl < CCCC/C([NH2+]C[S-])=C(/O)Cl
0, 18, 25